Computed reactions, easiest found (gas phase, electronic energies; products apart; machine-learned potential)

Reactant: CC(=O)C(=N)C1=C(N)NO1
Product: CC(=O)/C(N)=C1\ONC1=N
Barrier: 18.9 ± 0.7 kcal/mol
Reaction energy: -7.0 ± 0.7 kcal/mol

Reactant: CC(=O)C(=N)C1=C(N)NO1
Product: CC(=O)C(=N)C(=O)C(=N)N
Barrier: 20.8 ± 2.1 kcal/mol
Reaction energy: -59.3 ± 0.7 kcal/mol

Reactant: C=C1OC(C)=NC1O
Product: C=C(O)C=O.CC#N
Barrier: 50.6 ± 0.6 kcal/mol
Reaction energy: 10.1 ± 0.6 kcal/mol

Reactant: C=C1OC(C)=NC1O
Product: C=C1C=NC(C)(O)O1
Barrier: 65.2 ± 0.6 kcal/mol
Reaction energy: -2.6 ± 0.6 kcal/mol

Reactant: C=C1OC(C)=NC1O
Product: C=CO/C(C)=N\C=O
Barrier: 74.8 ± 0.6 kcal/mol
Reaction energy: 12.4 ± 0.6 kcal/mol

Reactant: C=C1OC(C)=NC1O
Product: C=C1NC(O)C(=C)O1
Barrier: 77.7 ± 0.6 kcal/mol
Reaction energy: 12.1 ± 0.6 kcal/mol

Reactant: C=C1OC(C)=NC1O
Product: C=C/C(O)=N\C(C)=O
Barrier: 77.8 ± 0.7 kcal/mol
Reaction energy: -7.7 ± 0.6 kcal/mol

Reactant: C=C1OC(C)=NC1O
Product: C=c1cnc(=C)o1.O
Barrier: 79.8 ± 0.6 kcal/mol
Reaction energy: 16.3 ± 0.6 kcal/mol

Reactant: C[C@@H]1C=CSC[C@@]1(S)Cl
Product: CC1C=CSCC1=S.Cl
Barrier: 38.6 ± 0.6 kcal/mol
Reaction energy: 12.5 ± 0.6 kcal/mol

Reactant: C[C@@H]1C=CSC[C@@]1(S)Cl
Product: CS/C=C\C(C)C(=S)Cl
Barrier: 81.2 ± 0.6 kcal/mol
Reaction energy: 15.8 ± 0.6 kcal/mol